Computed activation energies (gas phase, electronic energies; relative to the pair in contact; from a machine-learned potential, ±0.6 kcal/mol)

Reactions of F.N#C[CH-]/C=C/Cl

| product | barrier (kcal/mol) |
|---|---|
| N#C[C@H]1C[C@H]1Cl.[F-] | 46.8 |